Lowest calculated barriers found (gas phase, no zero-point energy; reactants and products apart; closed-shell steps only; from a machine-learned potential)

product, barrier, reaction energy (kcal/mol)

**CNC(N)(/C=C(/O)S)N(C)N**
CNC([NH3+])(/C=C(/O)[S-])N(C)N	6.2 ± 0.8	-0.5 ± 0.8
C[NH2+]C(N)(/C=C(/O)[S-])N(C)N	8.8 ± 0.8	-5.3 ± 0.8
CNC(N)(C=C=S)N(C)N.O	41.9 ± 0.8	+14.5 ± 0.8
CNC(N)(C=C=O)N(C)N.S	49.9 ± 0.8	+14.9 ± 0.8
C/N=C(N)\C=C(\O)S.CNN	50.5 ± 0.8	+9.3 ± 0.8
CNC(=N)/C=C(/O)S.CNN	50.6 ± 0.8	+5.9 ± 0.8

**CB1NOC(C)([SiH3])O1**
CB(N[SiH3])OC(C)=O	57.1 ± 2.1	-76.0 ± 0.6
CB(NO)OC(C)=[SiH2]	63.0 ± 0.6	+32.7 ± 0.6

**CNC#CNN.Cn1[pH]ccc1=S**
CNC(=C=NN)C1CPN(C)C1=S	16.2 ± 1.0	-42.5 ± 0.9
CN=C=C(NN)C1CPN(C)C1=S	16.9 ± 1.0	-37.7 ± 0.9